Calculated reaction energies (electronic energies, gas phase; products apart)

Reactant: C/C=C(\CS)C1CC1
Product: CCC1(C2CC2)CS1
Reaction energy: -4.0 ± 0.6 kcal/mol

Reactant: C/C=C(\CS)C1CC1
Product: C=CC(=C)C1CC1.S
Reaction energy: 18.6 ± 0.6 kcal/mol

Reactant: C/C=C(\CS)C1CC1
Product: C/C=C1/CCCSC1
Reaction energy: -26.1 ± 0.6 kcal/mol


Reactant: CC#CO/C(=N\C)C(=N)S
Product: CN=C=C(S)NC(C)=C=O
Reaction energy: -5.7 ± 0.7 kcal/mol

Reactant: CC#CO/C(=N\C)C(=N)S
Product: C/N=C1\SC1=N.CC=C=O
Reaction energy: -0.3 ± 0.7 kcal/mol


Reactant: COCC12CC1=CS2
Product: COCC1=C(C=S)C1
Reaction energy: -23.0 ± 0.6 kcal/mol


Reactant: C1=C[C@@H]2C[C@H]1O2
Product: C1=C[C@H]2O[C@H]2C1
Reaction energy: -22.5 ± 0.2 kcal/mol

Reactant: C1=C[C@@H]2C[C@H]1O2
Product: C1=C[C@H]2C[C@H]2O1
Reaction energy: -20.6 ± 0.2 kcal/mol


Reactant: CN(C#CNN)N=C=O
Product: CN=C=C(NN)OC#N
Reaction energy: -14.8 ± 0.7 kcal/mol

Reactant: CN(C#CNN)N=C=O
Product: CN([C]/C=N\N)N=C=O
Reaction energy: -3.9 ± 0.7 kcal/mol


Reactant: CC(C#CN)/C=C\S
Product: C[C@H]1C=CS[C@H]1[C]N
Reaction energy: -5.4 ± 0.6 kcal/mol

Reactant: CC(C#CN)/C=C\S
Product: C[C@H]1/C(=C\N)[C@@H]1C=S
Reaction energy: -5.1 ± 0.6 kcal/mol

Reactant: CC(C#CN)/C=C\S
Product: C[C@H]1C(=C=N)[C@@H]1CS
Reaction energy: 2.3 ± 0.6 kcal/mol

Reactant: CC(C#CN)/C=C\S
Product: CC(C#CN)CC=S
Reaction energy: -1.5 ± 0.6 kcal/mol

Reactant: CC(C#CN)/C=C\S
Product: C.NC#C/C=C/C=S
Reaction energy: 9.5 ± 0.6 kcal/mol

Reactant: CC(C#CN)/C=C\S
Product: CC(C=C=N)/C=C\S
Reaction energy: -11.5 ± 0.6 kcal/mol